Calculated reaction path (electronic energies, gas phase; ±0.6 kcal/mol)

CSC1C=C=NSC1=O → CS[C@@H]1C(=O)S[C@H]1C#N ([1,3] shift of a group)

Start (Å)
C 0.13 -1.95 -1.44
S 0.20 -0.16 -1.65
C 0.30 0.36 0.07
C 0.64 1.84 0.13
C 0.54 2.19 1.39
N 0.21 1.89 2.55
S -1.34 1.07 2.37
C -1.05 0.16 0.84
O -1.91 -0.60 0.48
H -0.81 -2.25 -1.00
H 0.23 -2.38 -2.43
H 0.97 -2.29 -0.83
H 1.04 -0.25 0.59
H 0.67 2.49 -0.73

Saddle point (Å), 13 kcal/mol above the start
C 0.14 -2.01 -1.34
S 0.23 -0.24 -1.64
C 0.25 0.37 0.04
C 0.60 1.82 0.06
C 0.73 2.26 1.35
N 0.63 2.24 2.53
S -1.41 0.83 2.39
C -1.16 0.17 0.78
O -2.01 -0.49 0.24
H -0.82 -2.28 -0.91
H 0.25 -2.49 -2.31
H 0.96 -2.33 -0.70
H 0.96 -0.20 0.64
H 0.49 2.46 -0.79

Product (Å), -49 kcal/mol from the start
C 0.33 -1.69 -1.72
S 0.27 0.10 -1.51
C 0.00 0.15 0.27
C -0.07 1.61 0.79
C 0.97 1.98 1.73
N 1.81 2.27 2.47
S -1.72 1.34 1.55
C -1.40 -0.22 0.73
O -2.06 -1.20 0.60
H -0.60 -2.15 -1.41
H 0.48 -1.86 -2.79
H 1.17 -2.11 -1.17
H 0.76 -0.44 0.79
H -0.13 2.34 -0.01

Bond lengths, start to saddle to product (Å; atoms in order): N6–S7 1.76, 2.48, 3.77; C4–S7 3.10, 3.23, 1.84


C=CC(N)(C=O)CC → C=C.C=C/C(N)=C/O (loss of ethylene)

Start (Å)
C 2.18 1.38 0.71
C 0.97 1.34 0.16
C 0.22 0.08 -0.19
N 1.05 -1.09 -0.03
C -0.30 0.26 -1.62
O -0.13 -0.54 -2.50
C -1.02 -0.01 0.72
C -1.87 -1.25 0.48
H 2.71 0.47 0.96
H 2.65 2.32 0.94
H 0.45 2.27 -0.06
H 1.86 -1.00 -0.62
H 0.55 -1.90 -0.38
H -0.87 1.19 -1.80
H -1.63 0.89 0.58
H -0.66 0.01 1.75
H -2.19 -1.33 -0.56
H -2.76 -1.22 1.10
H -1.32 -2.16 0.74

Saddle point (Å), 52 kcal/mol above the start
C 2.16 1.50 0.82
C 1.14 1.42 -0.04
C 0.58 0.19 -0.56
N 1.22 -1.02 -0.30
C -0.51 0.22 -1.42
O -1.04 -0.88 -1.85
C -1.28 -0.16 0.98
C -1.96 -1.29 0.51
H 2.65 0.61 1.20
H 2.53 2.45 1.17
H 0.65 2.33 -0.37
H 2.22 -0.94 -0.25
H 0.92 -1.73 -0.95
H -0.98 1.18 -1.62
H -1.75 0.81 0.98
H -0.38 -0.25 1.57
H -1.59 -1.30 -0.74
H -3.03 -1.20 0.38
H -1.63 -2.25 0.88

Product (Å), 25 kcal/mol from the start
C 2.52 1.75 0.57
C 1.50 1.65 -0.29
C 0.83 0.41 -0.65
N 1.32 -0.80 -0.13
C -0.27 0.44 -1.42
O -0.91 -0.72 -1.81
C -1.88 -0.64 1.30
C -2.52 -1.74 0.91
H 2.92 0.89 1.09
H 2.97 2.71 0.78
H 1.11 2.54 -0.77
H 2.33 -0.82 -0.09
H 0.97 -1.58 -0.66
H -0.68 1.37 -1.79
H -2.40 0.29 1.44
H -0.81 -0.65 1.49
H -1.50 -0.99 -1.09
H -3.59 -1.74 0.73
H -2.00 -2.68 0.78

Changing bonds at start, saddle and product (Å; atoms numbered as listed): C3–C7 1.54, 2.44, 3.51; C8–H17 1.09, 1.31, 2.37; O6–H17 2.94, 1.31, 0.97